Isomers, calculated energies in kcal/mol (gas phase, no zero-point energy; best shapes found)

CC1=NCCN(O)C1=S  0.0
CSC1(C#N)CCN1O  26.6 ± 0.7
CSC1=C=NCCN1O  62.5 ± 0.7
C[S+]=C=C=NCC[N-]O  91.2 ± 2.1

---

CC[Si](C)(CC)O/C=N/C  0.0
CCN(C)[C]O[SiH](C)CC  38.1 ± 0.7
CCN(C)[C@@H]1O[Si@@]1(C)CC  39.8 ± 0.7

---

CC1CPC(=O)C1  0.0
CC(=O)/C=C/CP  16.5 ± 0.5
C[C@@H]1CP[C@H]1C=O  17.0 ± 0.5
C[C@@H]1CP[C@@H]1C=O  19.1 ± 0.5
O=C1CC(CP)C1  22.9 ± 0.5
CC(C=C=O)CP  24.8 ± 0.5
C[C@@H]1[C@@H](P)[C@H]1C=O  28.7 ± 0.5
OC1=CC(CP)C1  37.5 ± 0.5

---

C=C1C=C(C)C(N)=C1  0.0
CC1=CC(=N)C(C)=C1  0.2 ± 2.1
CC1=C=C(N)C=C1C  58.5 ± 2.1
CC1=C=C(C)C(=N)C1  58.9 ± 2.1
CC1=C=C(C)C(N)=C1  60.2 ± 2.1

---

C=C(CC(Cl)=C=O)C1=CC1N  0.0
C=C(C=N)C(=C)COC#CCl  8.3 ± 0.8
C/C(COC#CCl)=C1C=C/1N  39.3 ± 0.8
C=C(COC#CCl)C1=CC1N  43.1 ± 0.8

---

C=C(C#CC(C)=O)CC  0.0
C=C(C=C=CC=O)CC  0.9 ± 0.4
C=C(C#CCC=O)CC  5.6 ± 0.4
C=C(C#CC1CO1)CC  29.0 ± 0.4
C=C(CC)C1=C=CCO1  37.4 ± 0.4

---

CO[C@@]1(C)CCC(=N)[C@H]1C  0.0
CC[C@](C)(OC)[C@H](C)C#N  0.6 ± 0.7
CCC(C)(CCC#N)OC  0.8 ± 0.7
CCC(=N)/C(C)=C(\C)OC  15.5 ± 0.7
C=C(CC/C(N)=C\C)OC  18.0 ± 0.7

---

C=C1C[C@@H](CN)[C@@H]1CC=O  0.0
C=C(CC(O)CN)C1=CC1  30.4 ± 0.7
C=C1C[C@@H](CN)O[C@H]2C[C@H]12  34.5 ± 0.7

---

CCC[C@@H]1CCC[C@@H]1N  0.0
CCCCCCCC=N  11.5 ± 0.6
CCCCCC/C=C/N  13.2 ± 0.6

---

C=C/C(=N\N)C(O)NC  0.0
C/C=C(\N=N)C(O)NC  5.1 ± 0.6
CN[C@@H](O)C1=NN[C@@H]1C  10.7 ± 0.6
C=[NH+]C(O)/C(=C/C)[N-]N  49.6 ± 2.1